Computed reactions, easiest found (gas phase, electronic energies; products apart; closed-shell steps only; from a machine-learned potential, ±0.02 eV)

CCCNC(N)C(C)C
1. CC(C)C=N.CCCN; energy change 0.67 eV; activation energy 2.41 eV
2. CCCNC=C(C)C.N; energy change 0.56 eV; activation energy 2.97 eV
3. CCC.CCC/N=C/N; energy change 0.35 eV; activation energy 4.18 eV

---

C=C[Si](C)(O)CC
1. C=C.CC[Si](C)=O; energy change 1.81 eV; activation energy 2.72 eV
2. C=C[Si](C)=O.CC; energy change 1.65 eV; activation energy 2.85 eV
3. C.C=C[Si](=O)CC; energy change 1.66 eV; activation energy 2.87 eV
4. CC[Si@]1(C)O[C@@H]1C; energy change 1.24 eV; activation energy 3.24 eV
5. CC[Si@]1(C)O[C@H]1C; energy change 1.24 eV; activation energy 3.24 eV
6. C=C[Si](=C)O.CC; energy change 2.25 eV; activation energy 3.85 eV